Calculated reactions, lowest barriers found (gas phase, no zero-point energy; relative to separate molecules; products apart, ions in contact; closed-shell steps only; machine-learned potential, ±0.02 eV)

From CC(CF)P(C)O
* C=C(C)P(C)O.F, Ea = 2.68 eV; energy change +0.47 eV  (loss of hydrogen fluoride)
* C=PC(C)CF.O, Ea = 2.80 eV; energy change +1.62 eV  (loss of water)
* C/C=C\F.CPO, Ea = 2.87 eV; energy change +1.27 eV
* C/P=C(/C)CF.O, Ea = 2.89 eV; energy change +1.50 eV  (loss of water)
* C.CC(CF)P=O, Ea = 3.01 eV; energy change +0.88 eV  (loss of methane)
* CCCF.CP=O, Ea = 3.12 eV; energy change +0.91 eV
* CP(O)C1CC1.F, Ea = 3.68 eV; energy change +0.75 eV  (loss of hydrogen fluoride)
* C.C/C(CF)=P\O, Ea = 3.92 eV; energy change +0.90 eV  (loss of methane)
* C.C/C(CF)=P/O, Ea = 4.08 eV; energy change +0.95 eV  (loss of methane)

From O=C[C@@]1(Cl)N[C@H]2C=C2C1=O
* Cl.O=CC1=NC2C=C2C1=O, Ea = 1.35 eV; energy change +0.74 eV  (loss of hydrogen chloride)
* OC1=C(Cl)NC2C=C12.[C-]#[O+], Ea = 2.24 eV; energy change +0.68 eV  (loss of carbon monoxide)

From B/C=C\NC.FC(Cl)C(=S)S
* BC/C=[NH+]\C.FC(Cl)C(=S)[S-], Ea = 0.37 eV; energy change +0.20 eV  (hydrogen transfer between molecules)
* C/[NH+]=C/[C@@H]1[BH2-]S[C@]1(S)[C@H](F)Cl, Ea = 0.39 eV; energy change -1.14 eV  ([2+2] cycloaddition)
* BC[C@@H](NC)SC(=S)[C@H](F)Cl, Ea = 0.41 eV; energy change -0.26 eV  (addition)